Calculated reactions (gas phase, electronic energies; relative to the pair in contact; products in contact; ±0.6 kcal/mol)

COC(C)=[O:1].O=[N+]=[O:2] → C/[O+]=C(/C)[O:1][O:2]N=O (addition): formed O1–O2; Ea = 31.8 kcal/mol, ΔE +25.0 kcal/mol

COC([CH3:1])=[O:2].O=[N+:3]=O → C/[O+]=C(/[CH2:1][N+:3](=O)[O-])[OH:2] (addition): broken C1–H4; formed C1–N3, O2–H4; Ea = 60.9 kcal/mol, ΔE -27.9 kcal/mol

C[C:1](=[O:2])[O:3][CH3:4].O=[N+:6]=[O:5] → C[C:1]#[O+:3].[O-][N+:6](=[O:2])[O:5][CH3:4] (exchange): broken C1–O2, O3–C4; formed O2–N6, C4–O5; Ea = 76.4 kcal/mol, ΔE +9.0 kcal/mol

* * *

COC(Cc1ccncc1)=[O:1].C[C:2]#[O+] → C/[O+]=C(/Cc1ccncc1)[O:1][C:2](C)=O (addition): formed O1–C2; Ea = 0.7 kcal/mol, ΔE -1.9 kcal/mol